Calculated reactions, lowest barriers found (gas phase, electronic energies; products apart; ±0.8 kcal/mol)

Start: CC(Cl)(C=O)/C=C(\F)N=C=O
- C/C(C=O)=C\C(F)=N/C(=O)Cl: Ea = 40.4 kcal/mol   ΔE 2.1 kcal/mol
- C[C@]1(Cl)[C@@H]2C(F)=NC(=O)O[C@@H]21: Ea = 46.2 kcal/mol   ΔE 2.7 kcal/mol
- C=C(C=O)/C=C(\F)N=C=O.Cl: Ea = 46.9 kcal/mol   ΔE 14.3 kcal/mol
- C[C@@]1(Cl)[C@H]2OC(=O)N=C(F)[C@@H]21: Ea = 51.3 kcal/mol   ΔE 44.7 kcal/mol
- C/C(Cl)=C/C(F)N=C=O.[C-]#[O+]: Ea = 54.7 kcal/mol   ΔE -1.9 kcal/mol
- C[C@@]1(Cl)C(=O)[C@@H]1/C(F)=N\C=O: Ea = 83.7 kcal/mol   ΔE 32.8 kcal/mol
- O=C/N=C(/F)[C@@H]1C[C@@]1(Cl)C=O: Ea = 84.6 kcal/mol   ΔE 16.9 kcal/mol